Computed reactant, transition state and product (gas phase, no zero-point energy; machine-learned potential, ±3 kJ/mol)

CNCC1(S)CCCC1=N → CNCC1([S-])CCCC1=[NH2+] ([1,4] hydrogen shift)

24
reactant, positions in Å
C -0.97 1.09 2.95
N -0.46 1.17 1.59
C 0.01 -0.11 1.12
C 0.73 -0.03 -0.23
S 2.27 0.94 -0.07
C 1.01 -1.47 -0.73
C 0.16 -1.66 -2.00
C -0.94 -0.60 -1.91
C -0.19 0.56 -1.29
N -0.20 1.79 -1.60
H -0.25 0.67 3.66
H -1.25 2.09 3.29
H -1.87 0.47 2.96
H 0.31 1.83 1.55
H 0.69 -0.60 1.82
H -0.86 -0.77 1.01
H 1.73 2.07 -0.56
H 0.71 -2.18 0.04
H 2.07 -1.63 -0.93
H 0.77 -1.46 -2.89
H -0.23 -2.67 -2.09
H -1.39 -0.33 -2.86
H -1.73 -0.92 -1.23
H -0.89 1.97 -2.33

24
transition state, 61 kJ/mol above the reactant
C -0.92 1.10 2.98
N -0.45 1.14 1.60
C -0.01 -0.16 1.15
C 0.76 -0.06 -0.18
S 2.18 1.06 -0.04
C 1.01 -1.49 -0.73
C 0.14 -1.64 -2.00
C -0.97 -0.57 -1.87
C -0.17 0.51 -1.24
N 0.04 1.71 -1.59
H -0.19 0.66 3.67
H -1.15 2.11 3.31
H -1.84 0.51 3.04
H 0.36 1.75 1.54
H 0.66 -0.66 1.86
H -0.89 -0.80 1.02
H 1.06 1.99 -1.01
H 0.72 -2.22 0.02
H 2.06 -1.64 -0.95
H 0.74 -1.41 -2.88
H -0.27 -2.64 -2.13
H -1.43 -0.28 -2.81
H -1.74 -0.90 -1.18
H -0.50 2.14 -2.33

24
product, 47 kJ/mol relative to the reactant
C -1.22 0.72 2.82
N -0.54 0.93 1.55
C 0.06 -0.29 1.06
C 0.95 0.02 -0.17
S 2.33 1.08 0.26
C 1.23 -1.30 -0.93
C -0.09 -1.66 -1.65
C -0.83 -0.31 -1.87
C 0.06 0.67 -1.19
N 0.25 1.90 -1.46
H -0.56 0.29 3.60
H -1.60 1.67 3.19
H -2.06 0.05 2.69
H 0.23 1.58 1.68
H 0.71 -0.79 1.79
H -0.74 -0.99 0.80
H 1.08 2.27 -0.90
H 1.57 -2.08 -0.24
H 2.03 -1.12 -1.64
H 0.09 -2.16 -2.59
H -0.70 -2.32 -1.04
H -0.96 -0.06 -2.92
H -1.81 -0.29 -1.39
H -0.27 2.40 -2.16

Changing bonds at start, saddle and product (Å; atoms numbered as listed): S5–H17 1.34, 1.75, 2.08; N10–H17 2.22, 1.21, 1.07